Easiest reactions found, calculated (gas phase, electronic energies; relative to separate molecules; products apart, ions in contact; closed-shell steps only)

C/C=C1\CC1Cl.C=C1C2NN12

| product | barrier (kcal/mol) | reaction energy (kcal/mol) | kind |
|---|---|---|---|
| C=C[C@@]1(C[C@H]2[C@@H]3NN23)C[C@H]1Cl | 33 ± 1 | -44 ± 1 | addition |


O=NC(=C=S)CO

| product | barrier (kcal/mol) | reaction energy (kcal/mol) | kind |
|---|---|---|---|
| C=O.ON=C=C=S | 35 ± 1 | 29 ± 1 | loss of formaldehyde |
| O/C=C(\C#[S+])[N-]O | 44 ± 2 | 25 ± 2 | [1,4] hydrogen shift |
| OC(=S)C1=NOC1 | 45 ± 1 | -17 ± 1 |  |
| O=N/C(C=S)=C\O | 52 ± 1 | -10 ± 1 | [1,3] hydrogen shift |
| C=O.O=NC#CS | 52 ± 1 | 47 ± 1 | loss of formaldehyde |
| OCON=C=C=S | 62 ± 1 | 11 ± 1 | [1,3] shift of a group |


OC[CH+]c1ccc(F)cc1

| product | barrier (kcal/mol) | reaction energy (kcal/mol) | kind |
|---|---|---|---|
| [OH+]=CCc1ccc(F)cc1 | 18 ± 1 | -3 ± 1 | [1,2] hydrogen shift |
| [OH+]=C/C=C1/C=CC(F)=CC1 | 42 ± 1 | 5 ± 1 | [1,4] hydrogen shift |
| C=O.[CH2+]c1ccc(F)cc1 | 88 ± 1 | 16 ± 1 | loss of formaldehyde |
| C/[O+]=C/c1ccc(F)cc1 | 140 ± 1 | -9 ± 1 |  |
| C/[O+]=C\c1ccc(F)cc1 | 140 ± 1 | -4 ± 1 |  |


CC1C=CSSC1=O

| product | barrier (kcal/mol) | reaction energy (kcal/mol) | kind |
|---|---|---|---|
| C/C=C/C=S.O=C=S | 39 ± 1 | 9 ± 1 | retro-[4+2] cycloaddition |
| C[C@@H]1C(=O)S[C@@H]1C=S | 60 ± 2 | 14 ± 1 | [1,3] shift of a group |
| C[C@@H]1C(=S)O[C@H]1C=S | 66 ± 1 | 32 ± 1 | [3,3] sigmatropic shift |
| C[C@@H]1C(=S)O[C@@H]1C=S | 69 ± 1 | 33 ± 1 | [3,3] sigmatropic shift |


C/C=C(/N)C(NN)OC

| product | barrier (kcal/mol) | reaction energy (kcal/mol) | kind |
|---|---|---|---|
| C/C=C(N)\C=N/N.CO | 53 ± 1 | 9 ± 1 | loss of methanol |
| C=O.CC/C(N)=C/NN | 56 ± 1 | 13 ± 1 | loss of formaldehyde |
| C/C=C(/[NH3+])[C-](NN)OC | 79 ± 1 | 61 ± 1 | [1,3] hydrogen shift |


CCCOC(=N)N

| product | barrier (kcal/mol) | reaction energy (kcal/mol) | kind |
|---|---|---|---|
| C=CC.NC(N)=O | 50 ± 1 | 0 ± 1 | loss of propene |
| CCCNC(N)=O | 57 ± 1 | -19 ± 1 | [1,3] shift of a group |
| CCCO.N=C=N | 60 ± 1 | 26 ± 1 |  |
| CCCOC#N.N | 70 ± 1 | 27 ± 1 | loss of ammonia |
| CCCO.N#CN | 70 ± 1 | 22 ± 1 |  |


COC(OC)=C(N)CCO

| product | barrier (kcal/mol) | reaction energy (kcal/mol) | kind |
|---|---|---|---|
| COC(=O)C(C)(N)CCO | 41 ± 2 | -37 ± 1 | [1,3] shift of a group |
| C[NH2+]/C(CCO)=C(\[O-])OC | 43 ± 2 | 1 ± 1 | [1,4] shift of a group |
| COC(C)(O)C(=N)CCO | 67 ± 1 | -20 ± 1 |  |
| C=O.COC(OC)=C(C)N | 95 ± 1 | 21 ± 1 | loss of formaldehyde |


C[C@@H](F)C(N)(N)[C@H](O)C=O

| product | barrier (kcal/mol) | reaction energy (kcal/mol) | kind |
|---|---|---|---|
| C=CC(N)(N)C(O)C=O.F | 60 ± 1 | 16 ± 1 | loss of hydrogen fluoride |
| C[C@@H](F)[C@@](N)([NH3+])/C(O)=C\[O-] | 60 ± 1 | 40 ± 1 | [1,3] hydrogen shift |
| CC(F)C(N)(N)/C(O)=C\O | 78 ± 1 | 11 ± 1 | [1,3] hydrogen shift |


S=C1OC=CC2CN12

| product | barrier (kcal/mol) | reaction energy (kcal/mol) | kind |
|---|---|---|---|
| O=C/C=C\CN=C=S | 21 ± 1 | -22 ± 1 |  |
| S=C1OC2C=CCN12 | 41 ± 2 | -17 ± 1 | [1,3] shift of a group |


NC(=C=NPCO)CO

| product | barrier (kcal/mol) | reaction energy (kcal/mol) | kind |
|---|---|---|---|
| NC(C#[N+][P-]CO)CO | 42 ± 1 | 7 ± 1 | [1,4] hydrogen shift |
| C=O.NC#CNPCO | 47 ± 1 | 33 ± 1 | loss of formaldehyde |
| N/C(CO)=C1/NPCO1 | 47 ± 1 | -24 ± 1 |  |
| N/C(=C/N=P\CO)CO | 50 ± 2 | -18 ± 1 | [1,3] hydrogen shift |
| C=[PH](O)N=C=C(N)CO | 66 ± 1 | -2 ± 1 | [1,2] shift of a group |
| C=O.NC=C=NPCO | 68 ± 1 | 21 ± 1 | loss of formaldehyde |
| CO.N=C=C=NPCO | 125 ± 1 | 39 ± 1 | loss of methanol |


CNC(CN)OC

| product | barrier (kcal/mol) | reaction energy (kcal/mol) | kind |
|---|---|---|---|
| CN/C=C\N.CO | 59 ± 1 | 16 ± 1 | loss of methanol |
| CNC.NCC=O | 68 ± 1 | 10 ± 1 | loss of dimethylamine |
| CN[C-](C[NH3+])OC | 72 ± 1 | 69 ± 1 | [1,3] hydrogen shift |
| CN.CO/C=C/N | 73 ± 1 | 23 ± 1 | loss of methylamine |


CN1NN1OC(=O)F.OC1OC1=C=S

| product | barrier (kcal/mol) | reaction energy (kcal/mol) | kind |
|---|---|---|---|
| CN1N=[N+]1OC(=O)F.OC1O/C1=C\[S-] | 35 ± 2 | 11 ± 2 | hydrogen transfer between molecules |